Easiest reactions found, calculated (electronic energies, gas phase; products apart; machine-learned potential, ±2 kJ/mol)

reaction, reaction energy, barrier (kJ/mol)
CCC(N)(S)NCN>>CCC(N)=S.NCN  5  128
CCC(N)(S)NCN>>CCC([NH3+])([S-])NCN  53  131
CCC(N)(S)NCN>>CCC(=S)NCN.N  -24  139
CCC(N)(S)NCN>>CC/C(N)=N\CN.S  28  229
CCC(N)(S)NCN>>CC.NCNC(N)=S  -34  308